Computed barriers for different R in [R]CC(=O)Cl with hydrogen bromide (addition) (gas phase, electronic energies; relative to separate molecules; lowest routes found)

R = bromo: Br.O=C(Cl)CBr → OC(Cl)(Br)CBr

R,barrier / kJ/mol,reaction energy / kJ/mol
hydroxy,102 ± 2,-9 ± 2
trimethylsilyl,113 ± 3,13 ± 3
bromo,119 ± 2,-10 ± 2
dimethylphosphino,120 ± 2,7 ± 2
mercapto,120 ± 2,-11 ± 2
chloro,124 ± 2,-8 ± 2
4-pyridyl,126 ± 3,-7 ± 3
propynyl,127 ± 2,-6 ± 3
H,128 ± 1,-3 ± 2
tert-butyl,129 ± 3,13 ± 3
isopropyl,131 ± 2,7 ± 2
carboxymethyl,132 ± 3,3 ± 3
benzyl,133 ± 4,-4 ± 4
cyclobutyl,134 ± 3,-2 ± 3
oxiranyl,135 ± 2,-5 ± 2
phenoxy,138 ± 4,-5 ± 4
fluoro,140 ± 2,-8 ± 2
allyl,141 ± 2,-3 ± 2
difluoromethyl,144 ± 2,-1 ± 2
acetamido,145 ± 3,-7 ± 3
trifluoromethyl,154 ± 3,1 ± 3